Calculated reaction path (gas phase, no zero-point energy; from a machine-learned potential, ±0.5 kcal/mol)

O=C=NC#CC=O → O=C1N=C=C=CO1 (ring closure (ring of 6))

8
reactant, positions in Å
O -1.40 -0.83 -2.41
C -1.64 -0.63 -1.24
C -0.64 -0.24 -0.28
C 0.19 0.08 0.54
N 1.04 0.43 1.49
C 2.22 0.67 1.58
O 3.33 0.93 1.83
H -2.66 -0.73 -0.84

8
transition state, 43.1 kcal/mol above the reactant
O 0.16 -0.24 -0.95
C -1.04 -0.38 -0.56
C -1.41 -0.16 0.79
C -0.35 0.16 1.38
N 0.90 0.40 1.43
C 1.46 0.25 0.24
O 2.47 0.32 -0.32
H -1.75 -0.67 -1.34

8
product, 35.6 kcal/mol relative to the reactant
O 0.29 -0.19 -0.85
C -1.02 -0.35 -0.46
C -1.47 -0.17 0.82
C -0.34 0.16 1.38
N 0.87 0.38 1.40
C 1.31 0.18 0.03
O 2.42 0.30 -0.34
H -1.61 -0.64 -1.32

Bond lengths, start to saddle to product (Å; atoms in order): O1-C6 5.60, 1.82, 1.40


CNP(C)C → C.C/N=P/C (loss of methane)

15
reactant, positions in Å
C 0.09 -1.01 -2.05
N -0.10 -0.96 -0.60
P -0.67 0.49 0.08
C 0.86 1.46 0.42
C -0.98 -0.11 1.78
H 0.20 -2.04 -2.37
H -0.80 -0.60 -2.52
H 0.95 -0.44 -2.40
H 0.67 -1.41 -0.11
H 1.59 0.87 0.99
H 0.61 2.35 0.99
H 1.31 1.77 -0.52
H -1.81 -0.81 1.77
H -1.23 0.74 2.41
H -0.10 -0.60 2.19

15
transition state, 86.4 kcal/mol above the reactant
C -0.18 -1.06 -2.07
N -0.29 -0.98 -0.61
P -0.73 0.49 -0.03
C 1.34 1.02 0.51
C -1.10 0.07 1.70
H 0.25 -2.03 -2.33
H -1.16 -0.99 -2.56
H 0.46 -0.29 -2.51
H 0.78 -0.12 -0.04
H 1.92 0.42 1.21
H 0.94 1.87 1.04
H 1.95 1.37 -0.32
H -2.13 -0.29 1.70
H -1.03 0.94 2.35
H -0.45 -0.73 2.04

15
product, 22.5 kcal/mol relative to the reactant
C -0.76 -1.05 -2.34
N -0.92 -0.95 -0.90
P -1.33 0.44 -0.29
C 2.28 0.89 0.94
C -1.41 0.08 1.50
H 0.24 -1.43 -2.55
H -1.46 -1.79 -2.72
H -0.90 -0.11 -2.88
H 1.78 -0.00 0.58
H 2.94 0.63 1.77
H 1.55 1.62 1.27
H 2.87 1.32 0.13
H -2.42 0.29 1.86
H -0.72 0.73 2.03
H -1.16 -0.97 1.68

Bond lengths, start to saddle to product (Å; atoms in order): N2-H9 1.01, 1.49, 3.22; P3-C4 1.84, 2.20, 3.84; C4-H9 2.92, 1.38, 1.09


CS/C(O)=C(/C)C(C)F → CC(=C=O)C(C)F.CS (loss of methanethiol)

20
reactant, positions in Å
C -1.01 -0.09 -2.85
S 0.68 -0.24 -2.21
C 0.54 0.76 -0.77
O 0.40 2.10 -1.00
C 0.58 0.31 0.50
C 0.58 1.27 1.65
C 0.59 -1.15 0.83
C -0.57 -1.58 1.69
F 1.77 -1.42 1.55
H -1.71 -0.63 -2.21
H -1.00 -0.54 -3.84
H -1.30 0.95 -2.93
H 0.74 2.27 -1.89
H 0.96 2.24 1.35
H -0.43 1.42 2.04
H 1.19 0.88 2.46
H 0.65 -1.74 -0.08
H -0.49 -2.64 1.92
H -0.59 -1.02 2.62
H -1.51 -1.41 1.15

20
transition state, 46.0 kcal/mol above the reactant
C -0.87 -0.14 -2.77
S 0.85 -0.11 -2.21
C 0.64 0.95 -0.67
O 0.70 2.13 -1.16
C 0.51 0.42 0.56
C 0.45 1.35 1.74
C 0.47 -1.05 0.80
C -0.68 -1.52 1.66
F 1.65 -1.45 1.45
H -1.38 -0.95 -2.25
H -0.87 -0.33 -3.84
H -1.32 0.82 -2.54
H 1.04 1.36 -2.40
H 0.72 2.35 1.44
H -0.56 1.38 2.17
H 1.13 1.01 2.52
H 0.47 -1.59 -0.16
H -0.63 -2.59 1.80
H -0.64 -1.03 2.63
H -1.63 -1.27 1.18

20
product, 14.3 kcal/mol relative to the reactant
C -0.96 -0.44 -3.30
S 0.69 -1.10 -2.97
C 0.45 1.43 -0.23
O 0.49 1.97 -1.26
C 0.39 0.81 0.93
C 0.10 1.59 2.20
C 0.69 -0.65 0.98
C -0.33 -1.45 1.76
F 1.93 -0.83 1.62
H -1.65 -1.27 -3.21
H -1.03 -0.04 -4.31
H -1.22 0.33 -2.57
H 1.35 0.06 -3.06
H 0.07 2.66 2.01
H -0.85 1.30 2.63
H 0.89 1.40 2.93
H 0.80 -1.05 -0.03
H -0.03 -2.50 1.78
H -0.41 -1.09 2.78
H -1.31 -1.38 1.28

Bond lengths, start to saddle to product (Å; atoms in order): S2-C3 1.76, 1.88, 3.74; O4-H13 0.96, 1.50, 2.76; S2-H13 2.54, 1.49, 1.34